Calculated reaction energies (gas phase, electronic energies; reactants and products apart)

reactant: C=C(O)C(=S)N(C)S
product: C/C(O)=C(/[S-])[N+](C)=S
reaction energy: +0.29 ± 0.09 eV

reactant: C=C(O)C(=S)N(C)S
product: CN(S)C1=C(O)CS1
reaction energy: +0.60 ± 0.02 eV

reactant: C=C(O)C(=S)N(C)S
product: CN(S)C1(S)CC1=O
reaction energy: +1.17 ± 0.02 eV

reactant: C=C(O)C(=S)N(C)S
product: CC(=O)C(=S)N(C)S
reaction energy: -0.46 ± 0.02 eV

reactant: CC[Si@H](C=O)N(C)[C@H](C)OC
product: C/C=N/C.CC[SiH](C=O)OC
reaction energy: +0.06 ± 0.03 eV

reactant: CC[Si@H](C=O)N(C)[C@H](C)OC
product: CC/[Si](=C\O)N(C)C(C)OC
reaction energy: +1.18 ± 0.03 eV

reactant: CC[Si@H](C=O)N(C)[C@H](C)OC
product: C=COC.CC[SiH](C=O)NC
reaction energy: +0.89 ± 0.03 eV

reactant: CC[Si@H](C=O)N(C)[C@H](C)OC
product: COC(C)N(C)[Si](C)(C)C=O
reaction energy: -0.68 ± 0.03 eV

reactant: CC[C@]1(C)CS[C@]1(C)O
product: CCC(C)(CS)C(C)=O
reaction energy: -0.33 ± 0.03 eV

reactant: CC[C@]1(C)CS[C@]1(C)O
product: C=C(C)CC.CC(O)=S
reaction energy: +0.48 ± 0.03 eV

reactant: SN1[C@H]2OC[C@]21CCl
product: SC1N=C(CCl)CO1
reaction energy: -2.21 ± 0.02 eV

reactant: SN1[C@H]2OC[C@]21CCl
product: S/N=C/C1(CCl)CO1
reaction energy: -0.90 ± 0.02 eV

reactant: SN1[C@H]2OC[C@]21CCl
product: S=N[C@H]1OC[C@H]1CCl
reaction energy: -0.26 ± 0.09 eV

reactant: SN1[C@H]2OC[C@]21CCl
product: SNC1OC/C1=C/Cl
reaction energy: -0.71 ± 0.03 eV

reactant: C/C=N\C#CN=O
product: C=CN=C=CN=O
reaction energy: -0.70 ± 0.02 eV

reactant: C/C=N\C#CN=O
product: CC=O.N#CC#N
reaction energy: -3.32 ± 0.02 eV

reactant: C/C=N\C#CN=O
product: C=C.N#CC#[N+][O-]
reaction energy: -0.77 ± 0.02 eV

reactant: BrC1N=CON1.CS/C(S)=C/S
product: CS[C@](S)(C=S)[C@@H]1N[C@@H](Br)NO1
reaction energy: -0.31 ± 0.04 eV

reactant: C=C(/C=C(\[O-])OC)SC
product: C=C([S-])C(C)C(=O)OC
reaction energy: -0.79 ± 0.03 eV

reactant: C=C(/C=C(\[O-])OC)SC
product: C=C(/C=C(\[O-])OC)[SH+][CH2-]
reaction energy: +2.20 ± 0.03 eV

reactant: CCOC1COC=C1C
product: CC1=CCOC1.CC=O
reaction energy: +0.32 ± 0.02 eV

reactant: CCOC1COC=C1C
product: CCO[C@H]1C[C@@]1(C)C=O
reaction energy: +0.23 ± 0.02 eV

reactant: CCOC1COC=C1C
product: CCOC/C=C(/C)C=O
reaction energy: +0.03 ± 0.02 eV

reactant: CCOC1COC=C1C
product: CCO/C(C)=C(\C)C=O
reaction energy: -0.32 ± 0.02 eV